Calculated start, saddle point and product (electronic energies, gas phase; from a machine-learned potential, ±3 kJ/mol)

CS(=O)(=O)CC(=O)/N=C\C#N → C=S(C)(=O)OC(C#N)N=C=O ([3,3] sigmatropic shift)

17
reactant, positions in Å
C 0.219 0.792 1.321
C 1.188 0.846 0.167
O 1.168 1.712 -0.669
N 2.174 -0.162 0.190
C 2.199 -1.052 -0.714
S -1.137 -0.335 1.003
C -1.957 0.365 -0.390
O -0.554 -1.585 0.610
O -2.005 -0.264 2.136
C 1.238 -1.141 -1.792
N 0.481 -1.201 -2.665
H -0.197 1.780 1.504
H 0.681 0.392 2.222
H 2.984 -1.798 -0.704
H -2.783 -0.309 -0.603
H -1.276 0.404 -1.235
H -2.327 1.350 -0.124

17
transition state, 220 kJ/mol above the reactant
C 0.063 1.111 1.215
C 1.973 0.964 0.145
O 2.346 2.074 0.200
N 2.178 -0.253 -0.065
C 1.225 -1.241 -0.340
S -0.888 -0.193 0.960
C -1.831 0.148 -0.489
O 0.087 -1.390 0.579
O -1.730 -0.790 1.948
C 0.689 -1.130 -1.718
N 0.265 -1.043 -2.789
H -0.414 2.033 0.909
H 0.523 1.106 2.196
H 1.695 -2.214 -0.240
H -2.240 -0.801 -0.827
H -1.220 0.606 -1.259
H -2.631 0.809 -0.167

17
product, +183 kJ/mol relative to the reactant
C -0.369 1.367 0.763
C 2.569 0.604 0.652
O 2.946 1.637 1.026
N 2.325 -0.541 0.328
C 1.227 -1.102 -0.406
S -0.919 -0.118 0.890
C -2.154 -0.364 -0.338
O 0.105 -1.388 0.382
O -1.289 -0.630 2.172
C 0.886 -0.274 -1.592
N 0.599 0.318 -2.543
H -0.412 1.842 -0.202
H 0.196 1.760 1.592
H 1.553 -2.070 -0.779
H -2.361 -1.430 -0.367
H -1.783 -0.014 -1.299
H -3.026 0.200 -0.023

Changing bonds at start, saddle and product (Å; atoms numbered as listed): C1-C2 1.51, 2.19, 3.04; C5-O8 3.10, 1.47, 1.40